Calculated reactions, lowest barriers found (electronic energies, gas phase; reactants and products apart; closed-shell steps only)

CN1CCC1=O.OCC1(O)C=N1

| product | barrier (kJ/mol) | reaction energy (kJ/mol) |
|---|---|---|
| CNCCC(=O)OC1(CO)C=N1 | 138 ± 4 | -65 ± 4 |
| CN1CC[C@]1(O)O[C@@]1(CO)C=N1 | 145 ± 4 | 29 ± 4 |

---

C=NC#N

| product | barrier (kJ/mol) | reaction energy (kJ/mol) |
|---|---|---|
| [CH]NC#N | 380 ± 1 | 188 ± 1 |
| C#[N+][C-]=N | 399 ± 2 | 231 ± 1 |
| C#N.[C-]#[NH+] | 467 ± 8 | 69 ± 1 |
| N#CC=N | 519 ± 1 | -30 ± 1 |

---

C=CC(=C)OC.CC(=O)OCC(=O)Cl

| product | barrier (kJ/mol) | reaction energy (kJ/mol) |
|---|---|---|
| COC1=CCOC(Cl)(COC(C)=O)C1 | 101 ± 4 | -80 ± 4 |